Lowest calculated barriers found (electronic energies, gas phase; reactants and products apart; closed-shell steps only)

reaction, barrier, reaction energy (kcal/mol)
OC1C=C=NS[SiH2]1>>N#C/C=C/O.[SiH2]=S  4.9 ± 0.5  -21.8 ± 0.5
O=C1CNOC=N1>>C=N.O=C=NC=O  29.7 ± 0.5  -21.5 ± 0.5
O=C1CNOC=N1>>N=CC(=O)/N=C\O  60.0 ± 0.5  -36.3 ± 0.5
O=C1CNOC=N1>>OC12CN1OC=N2  68.0 ± 0.5  18.3 ± 0.5
C=C1[C@@H](N)C[C@]1(S)[C@@H](N)O>>CC1=C(S)CC1N.NC=O  43.5 ± 0.7  0.3 ± 0.7
C=C1[C@@H](N)C[C@]1(S)[C@@H](N)O>>CC1=C(S)CC1N.N=CO  48.5 ± 0.7  11.0 ± 0.7
C=C1[C@@H](N)C[C@]1(S)[C@@H](N)O>>C=C1[C@@H](N)C[C@]1(S)C=N.O  59.5 ± 0.7  13.2 ± 0.7
C=C1[C@@H](N)C[C@]1(S)[C@@H](N)O>>C[C@]12O[C@H](N)[C@@]1(S)C[C@@H]2N  68.0 ± 0.7  2.3 ± 0.7
C=C1[C@@H](N)C[C@]1(S)[C@@H](N)O>>C=C1C=C[C@]1(S)[C@@H](N)O.N  70.2 ± 0.7  18.5 ± 0.7
C=C1[C@@H](N)C[C@]1(S)[C@@H](N)O>>C=C(C(=S)[C@@H](N)O)[C@H](C)N  71.3 ± 0.7  -5.7 ± 0.7
C=C(OC(=S)Cl)C(=C=S)CC>>CCC1=C(OC(=S)Cl)CC1=S  29.7 ± 0.8  -1.0 ± 0.8
C=C(OC(=S)Cl)C(=C=S)CC>>C=C1OC(Cl)SC(=S)/C1=C/C  48.9 ± 0.8  -15.4 ± 0.8
COCC(C)=C(O)O>>C=C(C)C(=O)O.CO  22.0 ± 0.3  -7.4 ± 0.3
COCC(C)=C(O)O>>COCC(C)=C=O.O  52.3 ± 0.3  16.0 ± 0.3
COCC(C)=C(O)O>>COCC(C)C(=O)O  56.2 ± 0.3  -21.6 ± 0.3
CC1OCC=C1F>>C=C[C@@]1(F)O[C@H]1C  62.6 ± 2.1  11.2 ± 0.5
CC1OCC=C1F>>C/C=C(\F)CC=O  64.6 ± 2.1  -4.0 ± 0.5
CC1OCC=C1F>>C.Fc1ccoc1  75.6 ± 0.5  5.7 ± 0.5
CC1OCC=C1F>>C[C@@]1(F)[C@@H]2CO[C@@H]21  88.7 ± 0.5  31.2 ± 0.5
CC1C=C(F)C1.N=COCC=O>>C[C@H]1C[C@](F)(O/C=C\OC=N)C1  41.6 ± 0.9  -19.6 ± 0.8
CC1C=C(F)C1.N=COCC=O>>C[C@@H]1C[C@H](F)[C@H]1O/C=C\OC=N  48.0 ± 0.8  -12.5 ± 0.8
CC1C=C(F)C1.N=COCC=O>>C[C@@H]1C=C(F)[C@@H]1NCOCC=O  56.3 ± 0.9  -2.8 ± 0.8
CC1C=C(F)C1.N=COCC=O>>C[C@@H]1C[C@@H](F)[C@@H]1/N=C/OCC=O  68.3 ± 0.9  -23.9 ± 0.8
CC1C=C(F)C1.N=COCC=O>>C[C@H]1C[C@](F)(C(=N)OCC=O)C1  72.5 ± 2.2  -33.4 ± 0.8
CSC(=N)NN.N/C=C(/F)P1NO1>>CS/C(=N\N)NC(F)(CN)P1NO1  39.7 ± 0.9  -17.5 ± 0.9
O=C1OON1/C=C\F>>O=C=O.O=N/C=C\F  12.0 ± 2.1  -65.9 ± 2.1
O=C1OON1/C=C\F>>O=C1OO[C@@H]2[C@H](F)N12  50.0 ± 2.4  -26.0 ± 0.6
C=C=C1CSN(C)SC1S>>C=CC1(C=S)CSN(C)S1  32.9 ± 0.7  -7.5 ± 0.7
C=C=C1CSN(C)SC1S>>CC#CCSN(C)SC=S  37.2 ± 0.7  11.9 ± 0.7
C=C=C1CSN(C)SC1S>>C=C=C(C=S)C(S)SNC  64.8 ± 0.7  5.5 ± 0.7
C=C=C1CSN(C)SC1S>>C=C1[C@@H]2SN(C)SC[C@]12S  70.6 ± 2.2  8.5 ± 0.7
CSC(=C=CO)C(O)CC#N>>CSC#CCO.N#CCC=O  50.3 ± 0.8  26.1 ± 0.8
CSC(=C=CO)C(O)CC#N>>C=C=N.CSC(=C=CO)C=O  52.8 ± 0.8  44.1 ± 0.8
CSC(=C=CO)C(O)CC#N>>C=S.N#CCC(O)C#CCO  53.1 ± 0.8  37.0 ± 0.8
CSC(=C=CO)C(O)CC#N>>CSC=C=CO.N#CCC=O  91.2 ± 0.8  21.7 ± 0.8
C/N=C(\C)C(C)(C)[SiH3]>>CC(C)=C(C)N(C)[SiH3]  24.0 ± 0.6  -6.2 ± 0.6